Calculated relative energies of isomers, eV (electronic energies, gas phase; best shapes found)

isomer,energy
C=C(O)CC(O)[Si](C)(C)O,0.00
CC(=O)CC(O)(O)[SiH](C)C,1.10 ± 0.03
C=C(O)CC(O)(O)[SiH](C)C,1.55 ± 0.03

---

isomer,energy
CC1=CCCC1(O)C=O,0.00
C/C=C/CCC(=O)C=O,0.59 ± 0.02
CC/C=C(/C)C(=O)C=O,0.60 ± 0.02
C[C@]12C=CC[C@@]1(O)[C@H]2O,0.99 ± 0.02
C=C1[C@H]2CC[C@]1(O)[C@H]2O,1.19 ± 0.02
C=C=CCC/C(O)=C/O,1.77 ± 0.02

---

isomer,energy
CCB(O)ON=C=N,0.00
CCB(O)[N+]([O-])=C=N,1.42 ± 0.09
CCB(O)C(=N)N=O,1.58 ± 0.09

---

isomer,energy
CC(=O)OCCC(=O)C(C)=O,0.00
CC(=O)OC/C=C(/O)C(C)=O,0.42 ± 0.02
CC(=O)C1=CCOC(C)(O)O1,0.53 ± 0.02
C=C(O)OCCC(=O)C(C)=O,1.14 ± 0.02